Calculated reaction energies (gas phase, electronic energies; relative to the pair in contact; products in contact; closed-shell steps only; ±0.6 kcal/mol)

Reactions of OB(O)c1ccc[nH]1.[Cl-]

| product | reaction energy (kcal/mol) | kind |
|---|---|---|
| [O-]B(O)Cl.c1cc[nH]c1 | 3 |  |
| O[B-]1(O)NC=CC=C1Cl | 40 |  |
| Cl.N=CC=C=C=[B-](O)O | 77 |  |